Isomers, calculated energies in kcal/mol (gas phase, electronic energies; best shapes found; machine-learned potential, ±0.5 kcal/mol)

isomer,energy
Cc1nc(F)cs1,0.0
FC1=CSCC=N1,21.7
C=C1NC(F)=CS1,26.0
C=C=N/C(F)=C\S,48.3

isomer,energy
C1=CCCNCC1,0.0
C=CCC1CCN1,19.7
C1CC(C2CC2)N1,25.0

isomer,energy
Cc1ncoc1C,0.0
C=C/C(C)=N\C=O,20.6
C=C1C(C)=NC1O,38.4
C=C=C(C)/N=C\O,41.2
C#C/C(C)=N\CO,51.2
CC1=C(C)N1C=O,67.3

isomer,energy
C=C=CCPC(=O)O,0.0
C#CC(CP)OC=O,16.7
C#C[C@H]1CP[C@H](O)O1,19.5
C#CC(O)CPC=O,26.2
C#CC(O)C/P=C/O,32.2